[R]C1=CC(=O)OC1=O with hydrogen sulfide (addition): calculated barriers for 11 substituents R (gas phase, electronic energies; relative to separate molecules; closed-shell steps only; lowest routes found; ±0.8 kcal/mol)

R = propynyl: CC#CC1=CC(=O)OC1=O.S → CC#C[C@@H]1C(=O)OC(=O)[C@H]1S

| R | barrier (kcal/mol) | reaction energy (kcal/mol) |
|---|---|---|
| trimethylsilyl | 48.2 | -16.8 |
| silyl | 49.4 | -16.0 |
| propynyl | 51.5 | -11.2 |
| chloromethyl | 51.5 | -16.3 |
| vinyl | 51.6 | -11.1 |
| H | 52.1 | -18.0 |
| oxiranyl | 52.9 | -16.0 |
| chloro | 53.4 | -14.3 |
| cyanomethyl | 55.5 | -15.4 |
| 2-oxopropyl | 56.9 | -17.2 |
| cyclopropyl | 57.2 | -12.7 |